Lowest calculated barriers found (electronic energies, gas phase; reactants and products apart; closed-shell steps only; machine-learned potential)

{
 "reactant": "C#C/C(O)=C/O.CNC=C(N)N",
 "reactions_ev": [
  {
   "product": "C#C/C(O)=C/OC(N)(N)CNC",
   "barrier": 0.29,
   "reaction_energy": -0.75,
   "error": 0.04,
   "type": "addition"
  },
  {
   "product": "C=C(/C(O)=C/O)C(N)(N)/C=N/C",
   "barrier": 1.02,
   "reaction_energy": -1.77,
   "error": 0.04,
   "type": "addition"
  },
  {
   "product": "C=C(/C(O)=C/O)C(NC)C(=N)N",
   "barrier": 1.2,
   "reaction_energy": -2.11,
   "error": 0.04,
   "type": "addition"
  }
 ]
}

* * *

{
 "reactant": "C=C(Cl)CC(=O)NS",
 "reactions_ev": [
  {
   "product": "C=C(C)Cl.O=C=NS",
   "barrier": 2.29,
   "reaction_energy": 0.77,
   "error": 0.03
  },
  {
   "product": "O=C1CC(Cl)CN1S",
   "barrier": 2.89,
   "reaction_energy": -0.62,
   "error": 0.09
  },
  {
   "product": "C=C=CC(=O)NS.Cl",
   "barrier": 2.9,
   "reaction_energy": 1.29,
   "error": 0.02,
   "type": "loss of hydrogen chloride"
  },
  {
   "product": "C#CCC(=O)NS.Cl",
   "barrier": 2.91,
   "reaction_energy": 1.3,
   "error": 0.02,
   "type": "loss of hydrogen chloride"
  }
 ]
}

* * *

{
 "reactant": "FC(F)(F)C[Cl+][Al-]([Cl])([Cl])[Cl]",
 "reactions_ev": [
  {
   "product": "FC(F)(F)[CH](Cl)[Al-]([Cl])([Cl])[ClH+]",
   "barrier": 2.54,
   "reaction_energy": 1.68,
   "error": 0.03
  }
 ]
}

* * *

{
 "reactant": "C[C@@H]1CC(C)(C)[C@@H](F)S1",
 "reactions_ev": [
  {
   "product": "C=CCC(C)(C)C(F)S",
   "barrier": 3.24,
   "reaction_energy": 0.92,
   "error": 0.03
  },
  {
   "product": "C/C=C/C(C)(C)C(F)S",
   "barrier": 3.25,
   "reaction_energy": 0.86,
   "error": 0.03
  },
  {
   "product": "CC1(C)CCCSC1F",
   "barrier": 4.24,
   "reaction_energy": -0.02,
   "error": 0.03
  }
 ]
}

* * *

{
 "reactant": "OC[C@@]1(O)CO[C@@H]1Cl",
 "reactions_ev": [
  {
   "product": "Cl.O=C1COC1CO",
   "barrier": 2.59,
   "reaction_energy": 0.56,
   "error": 0.02,
   "type": "loss of hydrogen chloride"
  },
  {
   "product": "C=C(O)CO.O=CCl",
   "barrier": 2.62,
   "reaction_energy": 0.13,
   "error": 0.02,
   "type": "retro-[2+2] cycloaddition"
  },
  {
   "product": "COC(Cl)C(=O)CO",
   "barrier": 3.0,
   "reaction_energy": -0.29,
   "error": 0.09
  },
  {
   "product": "C=O.OC/C(O)=C/Cl",
   "barrier": 3.07,
   "reaction_energy": 0.61,
   "error": 0.09,
   "type": "retro-[2+2] cycloaddition"
  },
  {
   "product": "O.O=C1CCOC1Cl",
   "barrier": 3.17,
   "reaction_energy": -0.59,
   "error": 0.02,
   "type": "loss of water"
  },
  {
   "product": "O=CC(O)(CO)CCl",
   "barrier": 3.33,
   "reaction_energy": -0.64,
   "error": 0.03
  }
 ]
}

* * *

{
 "reactant": "CCCO/C(N)=N/[SiH2][SiH3]",
 "reactions_ev": [
  {
   "product": "C=CC.NC(=O)N[SiH2][SiH3]",
   "barrier": 2.08,
   "reaction_energy": 0.0,
   "error": 0.03,
   "type": "loss of propene"
  },
  {
   "product": "CCCO.N=C=N[SiH2][SiH3]",
   "barrier": 2.45,
   "reaction_energy": 0.98,
   "error": 0.03
  },
  {
   "product": "CCCOC1=N[SiH2][SiH2]N1.[H][H]",
   "barrier": 2.48,
   "reaction_energy": 0.04,
   "error": 0.03,
   "type": "loss of hydrogen"
  },
  {
   "product": "C=CC.N/C(O)=N\\[SiH2][SiH3]",
   "barrier": 3.02,
   "reaction_energy": 0.64,
   "error": 0.03,
   "type": "loss of propene"
  },
  {
   "product": "CCC=O.N[C]N[SiH2][SiH3]",
   "barrier": 3.64,
   "reaction_energy": 1.9,
   "error": 0.03
  }
 ]
}

* * *

{
 "reactant": "B[C@@H]1C[C@H](C)[C@H](C)O1",
 "reactions_ev": [
  {
   "product": "[BH3-][C@H]1C=[O+][C@@H](C)[C@H]1C",
   "barrier": 1.09,
   "reaction_energy": 0.64,
   "error": 0.02
  },
  {
   "product": "B[C@@H](O)C[C@H](C)C=C",
   "barrier": 2.98,
   "reaction_energy": 0.59,
   "error": 0.02
  },
  {
   "product": "B/C=C/[C@H](C)[C@H](C)O",
   "barrier": 3.61,
   "reaction_energy": 0.08,
   "error": 0.02
  },
  {
   "product": "BC(O)C/C(C)=C\\C",
   "barrier": 3.81,
   "reaction_energy": 0.52,
   "error": 0.03
  }
 ]
}

* * *

{
 "reactant": "C=C1OC1BN",
 "reactions_ev": [
  {
   "product": "NBC1CC1=O",
   "barrier": 1.26,
   "reaction_energy": -0.47,
   "error": 0.09,
   "type": "[1,3] shift of a group"
  },
  {
   "product": "NB1CC(=O)C1",
   "barrier": 2.17,
   "reaction_energy": -1.47,
   "error": 0.02
  },
  {
   "product": "C#CC(O)BN",
   "barrier": 3.33,
   "reaction_energy": -0.03,
   "error": 0.02
  }
 ]
}